Calculated reactions (electronic energies, gas phase)

reactant: FC[C@]1(F)S[C@H]1Br
product: FCC(F)(Br)C=S
barrier: 43.1 ± 0.5 kcal/mol

reactant: FC[C@]1(F)S[C@H]1Br
product: FC/C(F)=C(\S)Br
barrier: 54.5 ± 2.1 kcal/mol

reactant: FC[C@]1(F)S[C@H]1Br
product: FC/C(F)=C(/S)Br
barrier: 54.7 ± 2.1 kcal/mol

reactant: FC[C@]1(F)S[C@H]1Br
product: FCC1(F)[CH-][S+]1Br
barrier: 59.2 ± 2.1 kcal/mol

reactant: FC[C@]1(F)S[C@H]1Br
product: FCC(=S)C(F)Br
barrier: 63.3 ± 2.1 kcal/mol

reactant: FC[C@]1(F)S[C@H]1Br
product: C=C(F)C(Br)SF
barrier: 73.6 ± 2.1 kcal/mol

---

reactant: CCC(C)(C)CCNSN
product: CCC(C)(C)CCN=S.N
barrier: 54.3 ± 0.7 kcal/mol

---

reactant: C=C=C(N)C#N
product: C=CC(=N)C#N
barrier: 54.3 ± 0.4 kcal/mol

reactant: C=C=C(N)C#N
product: N#CC1(N)C=C1
barrier: 68.5 ± 0.4 kcal/mol

reactant: C=C=C(N)C#N
product: C#CC(N)=C=N
barrier: 72.2 ± 0.4 kcal/mol

reactant: C=C=C(N)C#N
product: C=C=C=N.[C-]#[NH+]
barrier: 73.7 ± 0.6 kcal/mol